Calculated reaction path (gas phase, electronic energies; ±0.6 kcal/mol)

FCCP → C=CP.F (loss of hydrogen fluoride)

Start (Å)
P -0.535 1.019 -1.183
C -0.293 0.214 0.472
C 0.999 -0.566 0.514
F 0.959 -1.584 -0.432
H -1.098 -0.085 -1.854
H -1.788 1.604 -0.899
H -0.231 1.012 1.215
H -1.127 -0.430 0.742
H 1.156 -1.033 1.485
H 1.854 0.068 0.273

Saddle point (Å), 62.5 kcal/mol above the start
P -0.402 1.575 -0.935
C -0.050 0.498 0.508
C 0.909 -0.522 0.456
F -0.393 -1.905 0.383
H -0.170 0.588 -1.919
H -1.803 1.400 -0.971
H -0.219 0.940 1.482
H -0.702 -0.631 0.453
H 1.373 -0.895 1.355
H 1.355 -0.830 -0.479

Product (Å), 8.6 kcal/mol from the start
P -0.339 1.596 -0.934
C 0.243 0.664 0.515
C 1.164 -0.306 0.500
F -1.564 -1.880 0.213
H -0.029 0.618 -1.902
H -1.700 1.232 -0.837
H -0.134 1.008 1.473
H -0.853 -1.294 0.314
H 1.528 -0.745 1.420
H 1.583 -0.675 -0.426

Changing bonds at start, saddle and product (Å; atoms numbered as listed): C2–H8 1.09, 1.31, 2.25; C3–F4 1.39, 1.90, 3.16; F4–H8 2.66, 1.31, 0.93


CCPCc1ccncc1 → CCP1CC12C=CN=CC2

Start (Å)
P -0.947 1.340 -0.279
C -0.148 -0.289 -0.688
C -0.344 2.407 -1.664
C 1.158 2.458 -1.907
C -0.216 -1.199 0.498
C 0.785 -1.184 1.468
C 0.678 -2.020 2.571
N -0.341 -2.859 2.772
C -1.299 -2.866 1.843
C -1.286 -2.064 0.707
H 0.015 1.741 0.680
H 0.888 -0.152 -0.995
H -0.700 -0.715 -1.527
H -0.872 2.082 -2.563
H -0.723 3.407 -1.441
H 1.547 1.498 -2.241
H 1.402 3.191 -2.674
H 1.689 2.735 -0.996
H 1.640 -0.530 1.364
H 1.451 -2.020 3.329
H -2.120 -3.550 2.013
H -2.100 -2.119 -0.003

Saddle point (Å), 62.0 kcal/mol above the start
P -0.744 1.206 -0.152
C -0.150 -0.388 -0.952
C -0.280 2.440 -1.447
C 1.221 2.596 -1.685
C -0.258 -1.311 0.202
C 0.659 -0.922 1.273
C 0.454 -1.613 2.536
N -0.534 -2.450 2.772
C -1.375 -2.742 1.760
C -1.276 -2.182 0.474
H 0.408 0.265 1.294
H 0.876 -0.310 -1.321
H -0.820 -0.640 -1.776
H -0.786 2.153 -2.374
H -0.715 3.392 -1.141
H 1.668 1.668 -2.036
H 1.418 3.362 -2.436
H 1.730 2.887 -0.766
H 1.707 -0.839 0.969
H 1.130 -1.420 3.360
H -2.164 -3.444 1.991
H -2.015 -2.424 -0.278

Product (Å), 28.1 kcal/mol from the start
P 0.508 1.234 0.060
C 1.453 -0.162 -0.692
C -0.859 1.424 -1.169
C -0.467 2.432 -2.247
C 0.547 -0.613 0.413
C 1.188 -0.979 1.732
C 0.118 -1.194 2.769
N -1.033 -1.688 2.511
C -1.303 -1.998 1.161
C -0.618 -1.466 0.135
H 1.893 -0.216 2.063
H 2.518 -0.197 -0.500
H 1.172 -0.445 -1.699
H -1.122 0.466 -1.615
H -1.736 1.777 -0.623
H 0.391 2.077 -2.816
H -1.288 2.600 -2.943
H -0.199 3.393 -1.808
H 1.749 -1.916 1.613
H 0.329 -0.937 3.803
H -2.154 -2.642 1.004
H -0.927 -1.660 -0.884

Bond lengths, start to saddle to product (Å; atoms in order): P1–H11 1.42, 2.07, 2.83; P1–C5 2.75, 2.59, 1.88; C6–H11 3.13, 1.21, 1.09


C[C@@]12CO[C@@](C)(C1)N2 → C=C(C)OCC(C)=N

Start (Å)
C -1.056 -2.077 0.422
C -0.377 -0.817 -0.015
C 0.318 -0.781 -1.372
O 0.892 0.540 -1.311
C 0.475 0.955 -0.011
C 1.073 2.269 0.356
C -1.021 0.591 0.004
N 0.773 -0.270 0.805
H -1.852 -2.342 -0.272
H -1.495 -1.958 1.412
H -0.341 -2.899 0.460
H -0.373 -0.854 -2.212
H 1.107 -1.525 -1.454
H 2.158 2.195 0.327
H 0.758 2.566 1.354
H 0.754 3.029 -0.354
H -1.495 0.803 0.961
H -1.637 0.914 -0.836
H 0.411 -0.100 1.743

Saddle point (Å), 43.5 kcal/mol above the start
C -0.660 -2.387 0.632
C -0.166 -1.112 0.063
C 0.275 -0.888 -1.347
O 0.692 0.465 -1.347
C 0.190 1.037 -0.109
C 1.057 2.242 0.176
C -1.259 1.262 -0.088
N 0.384 -0.116 0.800
H -1.280 -2.909 -0.094
H -1.251 -2.215 1.531
H 0.169 -3.049 0.901
H -0.516 -1.100 -2.067
H 1.155 -1.492 -1.598
H 2.107 1.987 0.069
H 0.867 2.617 1.180
H 0.812 3.028 -0.536
H -1.877 0.648 0.548
H -1.670 2.196 -0.449
H 0.040 0.021 1.742

Product (Å), -3.4 kcal/mol from the start
C -0.480 -2.733 0.577
C 0.262 -1.433 0.436
C 0.034 -0.740 -0.888
O 0.616 0.529 -0.996
C -0.029 1.571 -0.397
C 0.742 2.827 -0.612
C -1.178 1.493 0.278
N 1.038 -0.913 1.297
H -0.288 -3.379 -0.282
H -1.556 -2.553 0.611
H -0.185 -3.256 1.483
H -1.039 -0.699 -1.099
H 0.494 -1.349 -1.669
H 1.728 2.733 -0.158
H 0.226 3.675 -0.173
H 0.883 3.006 -1.678
H -1.698 0.568 0.466
H -1.597 2.396 0.690
H 1.096 -1.509 2.121

Changing bonds at start, saddle and product (Å; atoms numbered as listed): C2–C7 1.55, 2.62, 3.27; C5–N8 1.50, 1.48, 3.19